Computed reactions, easiest found (electronic energies, gas phase; products apart; ±0.6 kcal/mol)

C=CN1C[C@@H](C)[C@@]1(C)P

| product | reaction energy (kcal/mol) | barrier (kcal/mol) | kind |
|---|---|---|---|
| C/C=N\CC(C)C(C)=P | -7.3 | 36.5 |  |
| C=CNCC(C)C(C)=P | -7.0 | 44.6 |  |
| C=CN1CC(C)C1=C.P | 20.9 | 59.0 |  |


CCC(C)(OC)PS

| product | reaction energy (kcal/mol) | barrier (kcal/mol) | kind |
|---|---|---|---|
| CCC(C)=[PH]=S.CO | 17.4 | 32.4 | loss of methanol |
| CC/C(C)=P/S.CO | 10.6 | 52.2 | loss of methanol |
| CC/C(C)=P\S.CO | 10.5 | 52.3 | loss of methanol |
| CCC(C)=[PH](S)OC | 12.5 | 61.4 | [1,2] shift of a group |
| CCC(C)OC.P=S | 20.2 | 62.6 |  |
| C/C=C(\C)PS.CO | 13.7 | 67.6 | loss of methanol |
| C=C(CC)PS.CO | 15.8 | 68.2 | loss of methanol |